Easiest reactions found, calculated (gas phase, electronic energies; reactants and products apart)

Start: C=C(C)CCNC(C)(N)O
- C=C(C)CCN.CC(N)=O: activation energy 41.3 ± 0.7 kcal/mol   reaction energy -0.4 ± 0.7 kcal/mol
- C=C(C)CCNC(C)=N.O: activation energy 42.2 ± 0.7 kcal/mol   reaction energy 5.5 ± 0.7 kcal/mol  (loss of water)
- C=C(C)CCNC(C)=O.N: activation energy 42.8 ± 0.7 kcal/mol   reaction energy -6.0 ± 0.7 kcal/mol  (loss of ammonia)
- C=C(C)CC/N=C(\C)O.N: activation energy 55.1 ± 0.7 kcal/mol   reaction energy 8.3 ± 0.7 kcal/mol  (loss of ammonia)
- C=C(C)CC/N=C(/C)O.N: activation energy 62.2 ± 0.7 kcal/mol   reaction energy 9.4 ± 0.7 kcal/mol  (loss of ammonia)
- C=C(C)CCNC(=C)O.N: activation energy 78.5 ± 0.7 kcal/mol   reaction energy 20.9 ± 0.7 kcal/mol  (loss of ammonia)
- C.C#CCCNC(C)(N)O: activation energy 120.4 ± 0.7 kcal/mol   reaction energy 33.7 ± 0.7 kcal/mol  (loss of methane)
Start: CP(O)C(F)(F)/N=C/S
- CP(O)C(F)(F)NC=S: activation energy 31.1 ± 0.7 kcal/mol   reaction energy -6.4 ± 0.6 kcal/mol  ([1,3] hydrogen shift)
Start: C=P.S=C=NCS
- CPC(=S)/N=C\S: activation energy 26.1 ± 0.5 kcal/mol   reaction energy -21.7 ± 0.5 kcal/mol  (addition)
- PCC(=S)/N=C\S: activation energy 29.2 ± 0.5 kcal/mol   reaction energy -18.3 ± 0.5 kcal/mol  (addition)
- C=NC(=S)CPS: activation energy 29.2 ± 0.5 kcal/mol   reaction energy -26.6 ± 0.5 kcal/mol
- CPSCN=C=S: activation energy 31.7 ± 0.5 kcal/mol   reaction energy -41.2 ± 0.5 kcal/mol  (addition)
- PCSCN=C=S: activation energy 35.7 ± 0.5 kcal/mol   reaction energy -25.2 ± 0.5 kcal/mol  (addition)
- C=NC(=S)PCS: activation energy 38.0 ± 0.5 kcal/mol   reaction energy -12.3 ± 0.5 kcal/mol
Start: CCC1(F)ON=C1Cl
- CCC(=O)F.N#CCl: activation energy 33.5 ± 2.1 kcal/mol   reaction energy -45.1 ± 0.6 kcal/mol  (retro-[2+2] cycloaddition)
- CC/C(F)=C(/Cl)N=O: activation energy 35.8 ± 0.6 kcal/mol   reaction energy 5.0 ± 0.6 kcal/mol  (ring opening)
- C=C.FC1=C(Cl)NO1: activation energy 68.6 ± 0.6 kcal/mol   reaction energy 52.3 ± 0.6 kcal/mol  (loss of ethylene)
- C/C=C1/ON=C1Cl.F: activation energy 68.7 ± 0.6 kcal/mol   reaction energy 17.0 ± 0.6 kcal/mol  (loss of hydrogen fluoride)